Isomers by computed energy, kcal/mol (electronic energies, gas phase; best shapes found; ±0.6 kcal/mol)

NNCCC=O  0
N/N=C\CCO  0
N=NCCCO  5
NN1CC1CO  19
NN1CCCO1  25

CC1=C(Br)[C@H](N)C[C@H]1O  0
CC1=COC[C@H](N)[C@@H]1Br  2
CC(=C/O)/C(Br)=C(\C)N  6
C/C(C=O)=C(\Br)C(C)N  8
C/C(=C/O)[C@]1(Br)C[C@@H]1N  24

CCCC(=N)CS  0
CCCC1(N)CS1  0
CC/C=C(/N)CS  3
CC/[C-]=C(/[NH3+])CS  71

C=C(CSC(=O)SC)SC  0
CSC1CCSC(=S)OC1  8
CSC1=COC(SC)SC1  15
C=C(COC(=S)SC)SC  16
C=C([CH-]OC(=S)SC)[SH+]C  87